Calculated relative energies of isomers, kJ/mol (gas phase, no zero-point energy; best shapes found; from a machine-learned potential)

isomer,energy
C[C@H]1CCC[C@](Cl)(CO)C1=O,0
CO[C@H]1[C@H]2CCC[C@]1(Cl)CO2,75 ± 3
COC1=CCCCC1(Cl)CO,80 ± 3

isomer,energy
S=C=CC(=S)Br,0
S=C1C=C(Br)S1,17 ± 2
S=C=C=C(S)Br,63 ± 2
S=C(Br)C#CS,76 ± 2
S=CC1=C(Br)S1,144 ± 2

isomer,energy
CCC(=O)C#CC#CCl,0
C/C=C(/O)C#CC#CCl,31 ± 3
CC1C(=O)C1=C=C=CCl,90 ± 3

isomer,energy
O=C1NCN1,0
O=CN1CN1,183 ± 1
C1NC2ON12,310 ± 1
C1=[NH+]C[N-]O1,337 ± 2

isomer,energy
NC/C(C=O)=C(\O)F,0
[NH3+]C/C(C=O)=C(\[O-])F,9 ± 2
NCC1=COC1(O)F,124 ± 2

isomer,energy
CC1=CC(=O)NC1,0
CC1(C=C=O)CN1,206 ± 2
CC(=C=C=O)CN,208 ± 2
C[C@H]1C(=C=O)[C@H]1N,229 ± 2
CC1=C=C(O)NC1,240 ± 2